Loss of hydrogen cyanide, calculated reaction energy (electronic energies, gas phase; products apart; closed-shell steps only; from a machine-learned potential, ±0.03 eV)

(reaction energy; eV)
C=NC(O)(C=O)OC>>C#N.CO/C(O)=C/O  0.70
CSB/C(=C/N)OCC=N>>C#N.CO/C(BSC)=C\N  0.46
CSC(C#N)C(C)(C)CC=N>>C#N.CSC(C#N)C(C)(C)C  0.32
CC(C=N)C(=O)Cl>>C#N.C/C=C(/O)Cl  1.14
C=NN1NOC1=O>>C#N.OC1=NNO1  0.17
C=NC1OCC(=O)OC1=O>>C#N.O=C1COC=C(O)O1  1.03
C=C(C=N)CC(C)(C)C(C)=O>>C#N.C=CCC(C)(C)C(C)=O  0.65
C=NC(=C=O)C#CC#CC>>C#N.CC#CC=C=C=C=O  0.50
C=C(N)N(C=N)CC>>C#N.CC/N=C(/C)N  0.23
C=C(N)N(C=N)CC>>C#N.C=C([NH3+])[N-]CC  2.45